Calculated start, saddle point and product (gas phase, no zero-point energy; ±0.03 eV)

CC/N=C1\C(=O)\C1=C/OC → CCN=C=C=COC.[C-]#[O+] (retro-[2+1] cycloaddition)

Reactant (Å):
C 1.6 2.9 1.8
C 0.7 1.8 2.2
N -0.1 1.3 1.1
C 0.1 0.1 0.7
C 0.8 -1.2 0.7
O 1.6 -2.0 1.2
C -0.2 -0.9 -0.3
C -1.0 -1.2 -1.4
O -0.9 -2.4 -2.0
C -1.8 -2.5 -3.1
H 2.1 3.3 2.7
H 0.9 3.7 1.4
H 2.3 2.6 1.1
H -0.0 2.1 3.0
H 1.3 0.9 2.6
H -1.7 -0.5 -1.8
H -1.7 -3.5 -3.4
H -1.5 -1.8 -3.9
H -2.8 -2.3 -2.8

Transition state (Å), 1.16 eV above it:
C 1.1 3.1 1.9
C 0.8 1.6 2.1
N -0.1 1.1 1.0
C 0.1 -0.0 0.6
C 1.4 -0.9 1.0
O 2.2 -1.8 1.1
C -0.5 -1.1 -0.1
C -0.9 -1.3 -1.3
O -1.5 -2.4 -1.7
C -1.9 -2.4 -3.1
H 1.8 3.4 2.7
H 0.2 3.7 1.9
H 1.7 3.2 0.9
H 0.3 1.5 3.1
H 1.7 1.0 2.1
H -0.7 -0.6 -2.1
H -2.3 -3.4 -3.3
H -1.1 -2.2 -3.8
H -2.8 -1.7 -3.2

Product (Å), at -0.67 eV:
C 1.0 3.2 2.4
C 0.6 1.9 1.9
N 0.1 2.0 0.5
C -0.2 1.0 -0.1
C 2.3 -1.3 0.2
O 2.2 -2.2 -0.5
C -0.7 -0.0 -0.8
C -1.0 -1.0 -1.6
O -1.1 -2.3 -1.3
C -1.6 -3.1 -2.3
H 1.3 3.2 3.4
H 0.2 3.9 2.3
H 1.8 3.6 1.8
H -0.3 1.5 2.5
H 1.4 1.1 1.9
H -1.3 -0.8 -2.7
H -1.6 -4.1 -1.9
H -0.9 -3.1 -3.2
H -2.6 -2.9 -2.7

Bond lengths, start to saddle to product (Å; atoms in order): C4–C5 1.48, 1.65, 3.41; C5–C7 1.45, 2.21, 3.35